Easiest reactions found, calculated (gas phase, electronic energies; products apart; closed-shell steps only; ±3 kJ/mol)

reaction, barrier, reaction energy (kJ/mol)
CCC(C)(O)C(F)=C(C)C>>CCC(F)(C(C)=O)C(C)C,284,-66
CCC(C)(O)C(F)=C(C)C>>C=C(CC)C(F)=C(C)C.O,287,49
CCC(C)(O)C(F)=C(C)C>>C=C(C)/C(F)=C(\C)CC.O,292,51
CCC(C)(O)C(F)=C(C)C>>C/C=C(/C)C(F)=C(C)C.O,312,39
CCC(C)(O)C(F)=C(C)C>>CC(C)=CF.CCC(C)=O,341,37
CCC(C)(O)C(F)=C(C)C>>C.CCC(=O)C(F)=C(C)C,354,21
CCC(C)(O)C(F)=C(C)C>>CC.CC(=O)C(F)=C(C)C,382,31